Calculated relative energies of isomers, kJ/mol (gas phase, electronic energies; best shapes found; ±2 kJ/mol)

CCC1C(=O)CP1C  0
CP(C)C1CCC1=O  22
CP(C)CCC=C=O  45
CP(C)C1(C=O)CC1  53
CP(C)[C@@H]1C[C@@H]1C=O  56
CP(C)C1=C(O)CC1  71
CP(C)C1CC=C1O  89

---

C#COCC(=O)C=C=N  0
C=C(C#CN)OC=C=O  16
C#COCC(=O)C#CN  62
C#COCC(O)=C=C=N  89
C#CO/C=C(/O)C#CN  115